Easiest reactions found, calculated (gas phase, no zero-point energy; products apart; closed-shell steps only; from a machine-learned potential)

Reactions of C=CCCC(C=C)c1ccc(Cl)cc1

| product | barrier (kcal/mol) | reaction energy (kcal/mol) |
|---|---|---|
| C=CCC/C(C=C)=C1/C=CC(Cl)=CC1 | 91.9 ± 1.1 | 25.1 ± 1.0 |

---

Reactions of C=C[C@@H](CC)C[C@H](C=C)[N+](=O)[O-]

| product | barrier (kcal/mol) | reaction energy (kcal/mol) |
|---|---|---|
| C=CC(CC)C/C=C/CON=O | 42.3 ± 0.8 | 3.1 ± 0.8 |
| C=C[C@@H](CC)C[C@H](C=C)ON=O | 61.1 ± 0.8 | 3.3 ± 0.8 |

---

Reactions of C=C[C@@H](C=O)C[C@@H](C=C)[C@@H]1CO1

| product | barrier (kcal/mol) | reaction energy (kcal/mol) |
|---|---|---|
| C[C@@H]1CC=C(C=O)C[C@@H]1[C@@H]1CO1 | 40.5 ± 0.5 | -31.9 ± 0.5 |

---

Reactions of C=C[C@@H](Br)C[C@@H](C=C)N(C)C

| product | barrier (kcal/mol) | reaction energy (kcal/mol) |
|---|---|---|
| C[C@@H]1CC=C(Br)C[C@@H]1N(C)C | 57.2 ± 0.8 | -21.6 ± 0.8 |
| C.C=C/C(CC(Br)C=C)=N\C | 91.2 ± 2.1 | 4.9 ± 0.8 |

---

Reactions of C=CCCC(C=C)C(=O)O

| product | barrier (kcal/mol) | reaction energy (kcal/mol) |
|---|---|---|
| CC1CC=C(C(=O)O)CC1 | 43.2 ± 0.4 | -29.1 ± 0.4 |
| C=CCC/C=C/C.O=C=O | 43.8 ± 0.4 | -7.2 ± 0.4 |
| O=C(O)C1=CCCCCC1 | 45.4 ± 0.4 | -23.3 ± 0.4 |
| C=C1[C@@H](C(=O)O)CC[C@H]1C | 61.9 ± 2.0 | -20.0 ± 0.4 |
| C=CCCC1CCOC1=O | 76.5 ± 0.4 | -8.7 ± 0.4 |
| C=CCC[C@@]1(C=C)O[C@H]1O | 88.2 ± 2.0 | 36.4 ± 0.4 |

---

Reactions of C=CCCC(C=C)C(C)(C)C

| product | barrier (kcal/mol) | reaction energy (kcal/mol) |
|---|---|---|
| C[C@@H]1CC=CC[C@H]1C(C)(C)C | 49.4 ± 0.4 | -20.0 ± 0.5 |
| C=C(C)C.C=CCC/C=C\C | 61.9 ± 0.5 | 20.9 ± 0.5 |
| C=C1CCCCC1C(C)(C)C | 63.5 ± 2.0 | -19.9 ± 0.4 |
| C=C[C@@H]1CC[C@H](C(C)(C)C)C1 | 97.5 ± 0.5 | -17.9 ± 0.4 |

---

Reactions of C=CCCC(C=C)C(=C)C

| product | barrier (kcal/mol) | reaction energy (kcal/mol) |
|---|---|---|
| C=CC1=C(C)CC(C)CC1 | 45.6 ± 0.4 | -28.8 ± 0.4 |
| C=C(C)C1=CCC(C)CC1 | 49.4 ± 0.4 | -29.6 ± 0.4 |
| C=C[C@@H]1CC=CCC[C@H]1C | 52.0 ± 0.4 | -15.5 ± 0.4 |
| C=CCCC1CCCC1=C | 68.4 ± 2.0 | -16.1 ± 0.4 |
| C=CCCC1=CCCC1C | 69.7 ± 0.4 | -19.3 ± 0.4 |
| C=CCC/C(=C/C)C(=C)C | 87.8 ± 0.4 | -2.8 ± 0.4 |

---

Reactions of C=C[C@@H](F)C[C@@H](F)C=C

| product | barrier (kcal/mol) | reaction energy (kcal/mol) |
|---|---|---|
| C[C@@H]1CC=C(F)C[C@H]1F | 54.2 ± 0.6 | -27.0 ± 0.6 |
| C=C1CC[C@@H](F)C[C@H]1F | 60.3 ± 2.1 | -24.9 ± 0.6 |
| C=C=CCC(F)C=C.F | 74.8 ± 0.6 | 24.2 ± 0.6 |